Calculated start, saddle point and product (electronic energies, gas phase; ±0.6 kcal/mol)

CN[C@@H](C)C#C[C@H](F)C=O → CNC(C)=C=C1[C@H](O)[C@H]1F

Start (Å)
C 2.67 -0.26 1.75
N 1.27 -0.42 1.42
C 0.98 -0.15 0.01
C 1.47 -1.29 -0.88
C -0.46 0.05 -0.16
C -1.65 0.21 -0.28
C -3.06 0.49 -0.46
F -3.71 -0.60 -1.04
C -3.23 1.67 -1.41
O -3.35 2.80 -1.03
H 3.26 -1.07 1.32
H 3.10 0.69 1.40
H 2.79 -0.32 2.83
H 0.71 0.21 1.98
H 1.48 0.78 -0.32
H 2.55 -1.40 -0.79
H 1.00 -2.22 -0.57
H 1.23 -1.10 -1.92
H -3.55 0.71 0.48
H -3.21 1.40 -2.48

Saddle point (Å), 51.5 kcal/mol above the start
C 2.12 0.71 1.44
N 1.12 -0.34 1.40
C 0.55 -0.61 0.13
C 1.53 -0.99 -0.95
C -0.75 -1.07 0.08
C -1.99 -1.04 -0.12
C -2.93 0.09 -0.31
F -4.07 -0.21 -0.99
C -1.96 0.85 -1.13
O -0.96 1.47 -0.62
H 3.02 0.39 0.92
H 1.78 1.65 0.99
H 2.39 0.90 2.48
H 0.39 -0.17 2.08
H -0.16 0.69 -0.35
H 2.23 -0.18 -1.14
H 2.10 -1.87 -0.64
H 1.00 -1.22 -1.87
H -3.17 0.55 0.65
H -1.95 0.58 -2.19

Product (Å), 22.3 kcal/mol from the start
C 2.78 -0.34 1.42
N 1.34 -0.58 1.41
C 0.73 -0.71 0.15
C 1.38 -1.64 -0.83
C -0.40 -0.09 -0.15
C -1.55 0.44 -0.40
C -3.02 0.40 -0.32
F -3.71 -0.52 -1.06
C -2.34 1.53 -1.04
O -2.42 2.79 -0.45
H 3.31 -1.20 1.02
H 3.07 0.55 0.84
H 3.10 -0.20 2.45
H 0.85 0.08 1.98
H -1.54 3.18 -0.45
H 2.34 -1.25 -1.17
H 1.56 -2.61 -0.36
H 0.74 -1.78 -1.70
H -3.50 0.62 0.63
H -2.41 1.50 -2.12

Changing bonds at start, saddle and product (Å; atoms numbered as listed): C3–H15 1.10, 1.56, 4.54; C6–C9 2.43, 2.14, 1.49; O10–H15 5.29, 1.14, 0.96


CC1=N/C(=C\F)CS1 → CC(=S)/N=C1\CC1F ([1,5] shift of a group)

Start (Å)
C -0.83 0.36 2.44
C -0.20 0.11 1.11
N -0.85 0.16 0.01
C -0.03 -0.13 -1.09
C -0.51 -0.21 -2.33
F -1.81 -0.02 -2.61
C 1.44 -0.34 -0.77
S 1.52 -0.27 1.04
H -1.88 0.60 2.31
H -0.32 1.18 2.95
H -0.73 -0.53 3.07
H 0.08 -0.45 -3.20
H 1.80 -1.30 -1.12
H 2.07 0.45 -1.18

Saddle point (Å), 62.4 kcal/mol above the start
C -0.81 0.43 2.51
C 0.05 0.23 1.29
N -0.70 -0.00 0.17
C -0.06 -0.41 -0.89
C -0.51 -0.57 -2.21
F -1.52 0.13 -2.68
C 1.27 -0.23 -1.36
S 1.70 0.21 1.42
H -1.67 1.04 2.25
H -0.24 0.87 3.32
H -1.19 -0.54 2.83
H -0.12 -1.30 -2.90
H 1.77 -0.96 -1.96
H 1.77 0.70 -1.15

Product (Å), 43.2 kcal/mol from the start
C -0.62 0.43 2.43
C 0.21 -0.41 1.52
N -0.48 -0.82 0.38
C -0.09 -0.47 -0.76
C -0.31 -0.53 -2.20
F -1.39 0.11 -2.73
C 0.81 0.33 -1.61
S 1.72 -0.92 1.84
H -1.01 1.29 1.88
H -0.04 0.76 3.28
H -1.47 -0.15 2.77
H -0.05 -1.42 -2.75
H 1.83 0.01 -1.77
H 0.64 1.40 -1.62

Changing bonds at start, saddle and product (Å; atoms numbered as listed): C7–S8 1.81, 2.84, 3.79; C5–C7 2.50, 2.00, 1.54


NOC(=S)C(=S)Br → Br.S=C1NOC1=S (loss of hydrogen bromide)

Start (Å)
N -1.34 0.28 -0.43
O -0.84 -0.67 0.54
C 0.48 -0.58 0.71
S 1.26 -1.51 1.77
C 1.21 0.42 -0.12
S 1.64 1.88 0.38
Br 1.65 -0.31 -1.83
H -2.04 0.79 0.10
H -1.86 -0.32 -1.07

Saddle point (Å), 26.5 kcal/mol above the start
N -0.90 0.32 -0.29
O -0.93 -0.86 0.53
C 0.43 -0.69 0.92
S 1.30 -1.61 1.86
C 0.50 0.63 0.23
S 1.25 2.02 0.34
Br 0.90 -0.77 -2.20
H -1.66 0.95 -0.04
H -0.74 -0.01 -1.31

Product (Å), 8.5 kcal/mol from the start
N -0.83 0.40 -0.14
O -0.88 -0.87 0.63
C 0.33 -0.58 1.21
S 1.22 -1.46 2.20
C 0.36 0.76 0.55
S 1.25 2.08 0.55
Br 0.57 -0.97 -3.04
H -1.65 0.95 0.12
H -0.21 -0.33 -2.04

Bond lengths, start to saddle to product (Å; atoms in order): N1–H9 1.02, 1.08, 2.13; C5–Br7 1.91, 2.83, 4.00; N1–C5 2.58, 1.53, 1.42; Br7–H9 3.60, 2.01, 1.42